Computed reactions, easiest found (gas phase, electronic energies; reactants and products apart; from a machine-learned potential, ±0.5 kcal/mol)

reaction, barrier, reaction energy (kcal/mol)
CS/C=C(\N)Cl.F[C@@H]1O[C@H]1F -> CS[C@H](C(=N)Cl)[C@@H](F)[C@@H](O)F | 45.3 | -40.8
CBC(CC)CC -> BC.C/C=C/CC | 24.8 | 30.1
CBC(CC)CC -> C=CCC.CBC | 42.0 | 19.9
CBC(CC)CC -> CCC1CCB1C.[H][H] | 45.9 | 32.1
CBC(CC)CC -> CCCB(C)CC | 48.3 | -10.9
CBC(CC)CC -> B=C.CCCCC | 60.6 | 46.0